Calculated reactions, lowest barriers found (gas phase, electronic energies; reactants and products apart; closed-shell steps only)

Reactions of C=CC(C)(Cl)/C=C/O
  C=C/C(C)=C\C=O.Cl   barrier 1.45 ± 0.03 eV; reaction energy 0.15 ± 0.02 eV  (loss of hydrogen chloride)
  C=C/C(C)=C/C=O.Cl   barrier 1.50 ± 0.02 eV; reaction energy 0.13 ± 0.02 eV  (loss of hydrogen chloride)
  C[C@@]1(Cl)[C@@H]2[C@H](O)C[C@@H]21   barrier 2.08 ± 0.03 eV; reaction energy 0.39 ± 0.02 eV
  CC1=C[C@@H](O)C[C@H]1Cl   barrier 2.09 ± 0.03 eV; reaction energy -0.90 ± 0.02 eV
  C[C@@H]1[C@@H](C=O)[C@]1(C)Cl   barrier 2.52 ± 0.02 eV; reaction energy -0.25 ± 0.02 eV
  C#CO.C/C=C(\C)Cl   barrier 3.47 ± 0.02 eV; reaction energy 1.94 ± 0.02 eV
Reactions of C=C=C(CC)NOC(=C)O
  C=C=C(CC)NCC(=O)O   barrier 0.94 ± 0.09 eV; reaction energy -2.69 ± 0.03 eV  ([1,3] shift of a group)
  C=C=C(CC)NO.C=C=O   barrier 2.70 ± 0.03 eV; reaction energy 0.63 ± 0.03 eV  (loss of ketene)
Reactions of CC1NCC=NO1
  C/C=N/C/C=N\O   barrier 2.01 ± 0.02 eV; reaction energy 0.32 ± 0.02 eV
  C=CN=O.CC=N   barrier 2.24 ± 0.02 eV; reaction energy 1.79 ± 0.02 eV  (retro-[4+2] cycloaddition)
  C=CNC/C=N\O   barrier 2.52 ± 0.02 eV; reaction energy 0.59 ± 0.02 eV
  C/C=N/CCN=O   barrier 2.85 ± 0.02 eV; reaction energy 0.97 ± 0.02 eV
  CC(=O)NCC=N   barrier 3.14 ± 0.02 eV; reaction energy -2.00 ± 0.02 eV
  CC1NC[C]NO1   barrier 3.28 ± 0.02 eV; reaction energy 1.44 ± 0.02 eV  ([1,2] hydrogen shift)
  CC1NCC(=N)O1   barrier 3.86 ± 0.02 eV; reaction energy -1.71 ± 0.02 eV
Reactions of O=C1C=[C-][N+](Br)=C1Br
  C#CC(=O)/C(Br)=N/Br   barrier 0.75 ± 0.03 eV; reaction energy -1.31 ± 0.03 eV
Reactions of C[C@@H]1N[C@H]2CO[C@@]12N
  C=CNC(C)C(N)=O   barrier 1.54 ± 0.02 eV; reaction energy -1.82 ± 0.02 eV
  C=O.CC1NC=C1N   barrier 1.82 ± 0.02 eV; reaction energy 0.87 ± 0.02 eV  (retro-[2+2] cycloaddition)
  C[C@@H]1N[C@@H](CO)C1=N   barrier 2.49 ± 0.02 eV; reaction energy -0.45 ± 0.02 eV
  C=C[C@]1(N)OC[C@@H]1N   barrier 2.97 ± 0.02 eV; reaction energy -0.32 ± 0.02 eV
  CC1NCCOC1=N   barrier 3.19 ± 0.03 eV; reaction energy -1.28 ± 0.02 eV
  CCNC1COC1=N   barrier 3.19 ± 0.02 eV; reaction energy -0.56 ± 0.02 eV
Reactions of CC#C/C(=C\CCO)CBr
  CC=C=C(/C=C\CO)CBr   barrier 2.25 ± 0.03 eV; reaction energy 0.16 ± 0.03 eV  ([1,5] hydrogen shift)
  C=CC(C#CC)CBr.C=O   barrier 2.26 ± 0.03 eV; reaction energy 1.11 ± 0.03 eV  (loss of formaldehyde)
  CC#C[C@@H](CBr)[C@H]1CCO1   barrier 3.19 ± 0.03 eV; reaction energy 0.51 ± 0.03 eV
Reactions of CC#COCCNCP
  C=CNCP.CC=C=O   barrier 1.61 ± 0.03 eV; reaction energy -0.78 ± 0.03 eV
  C[C-]1C2OCC[N+]12CP   barrier 3.24 ± 0.09 eV; reaction energy 1.06 ± 0.03 eV
Reactions of C=C(NC)NC(CN)CS
  C=C([N-]C)[NH2+]C(CN)CS   barrier 2.19 ± 0.03 eV; reaction energy 1.48 ± 0.03 eV  ([1,3] hydrogen shift)
  CN[C@@]1(C)NC[C@H](CS)N1   barrier 2.43 ± 0.03 eV; reaction energy -0.33 ± 0.03 eV
  CNC(C)=N.N/C=C/CS   barrier 2.45 ± 0.03 eV; reaction energy 0.26 ± 0.03 eV
  CN/C(C)=N\C(CN)CS   barrier 2.46 ± 0.03 eV; reaction energy -0.28 ± 0.03 eV  ([1,3] hydrogen shift)
  CN[C@@H]1CSC[C@@H](CN)N1   barrier 3.38 ± 0.09 eV; reaction energy -0.31 ± 0.03 eV
  C/N=C1\CCC(CN)N1.S   barrier 3.44 ± 0.03 eV; reaction energy -0.18 ± 0.03 eV  (loss of hydrogen sulfide)
Reactions of CC1(O/C=C/N)CCO1
  C=C1CCO1.NCC=O   barrier 2.17 ± 0.03 eV; reaction energy 0.67 ± 0.03 eV
  C=C(C)O/C=C/N.C=O   barrier 2.20 ± 0.03 eV; reaction energy 0.74 ± 0.03 eV  (retro-[2+2] cycloaddition)
  CC1=CCO1.NCC=O   barrier 2.24 ± 0.03 eV; reaction energy 0.83 ± 0.03 eV
  C=C.CC(=O)O/C=C/N   barrier 2.37 ± 0.03 eV; reaction energy -0.29 ± 0.03 eV  (retro-[2+2] cycloaddition)
  CC1(OCC=N)CCO1   barrier 2.80 ± 0.03 eV; reaction energy -0.09 ± 0.03 eV  ([1,3] hydrogen shift)
  CC1=CCO1.N/C=C/O   barrier 2.81 ± 0.03 eV; reaction energy 1.23 ± 0.03 eV
Reactions of CC1=C[C@@H]2CC[C@@]1(C)C[C@H]2C
  C=C.CC1=C(C)CC(C)C=C1   barrier 2.61 ± 0.02 eV; reaction energy 1.60 ± 0.02 eV  (retro-[4+2] cycloaddition)
  C=C[C@H]1CC(C)=C(C)C[C@H]1C   barrier 3.64 ± 0.02 eV; reaction energy 0.62 ± 0.02 eV
  C=CC1C=C(C)C(C)(C)CC1   barrier 4.82 ± 0.02 eV; reaction energy 0.64 ± 0.02 eV
  C=C1CC[C@@H](/C=C/C)[C@H](C)C1   barrier 4.91 ± 0.02 eV; reaction energy 0.61 ± 0.02 eV
Reactions of COC(O)OC.O=C1N=NN(F)C(=S)C1=O
  COC(OC)OSc1c(O)c(=O)nnn1F   barrier 0.79 ± 0.05 eV; reaction energy -0.78 ± 0.05 eV  (addition)
  COC(OC)OC1(S)C(=O)C(=O)N=NN1F   barrier 1.39 ± 0.05 eV; reaction energy -0.50 ± 0.05 eV  (addition)
  COC(OC)OC1(O)C(=O)N=NN(F)C1=S   barrier 1.50 ± 0.05 eV; reaction energy -0.82 ± 0.05 eV  (addition)
Reactions of NC(=S)C1C=C1.O=C(F)N1NN1
  F.O=C(NC(=S)C1C=C1)N1NN1   barrier 1.61 ± 0.04 eV; reaction energy -0.28 ± 0.04 eV
  N=C(SC(O)(F)N1NN1)C1C=C1   barrier 1.63 ± 0.04 eV; reaction energy 0.14 ± 0.04 eV  (addition)
  OC(F)(NC(=S)C1C=C1)N1NN1   barrier 1.79 ± 0.04 eV; reaction energy -0.22 ± 0.04 eV  (addition)
  NC(=S)C1=C[C@@H]1O[C@@H](F)N1NN1   barrier 2.05 ± 0.04 eV; reaction energy -0.03 ± 0.04 eV  (addition)